Computed reactions and their energies (gas phase, electronic energies; reactants and products apart; closed-shell steps only; machine-learned potential, ±0.7 kcal/mol)

# NC(CO)S/C=C(\F)CF
- FCC(F)C=S.N=CCO: energy change 19.9 kcal/mol
- N[C@@H](CO)S[C][C@H](F)CF: energy change 40.5 kcal/mol
- C=C(N)S/C=C(\F)CF.O: energy change 8.2 kcal/mol
- FC/C(F)=C/S.N/C=C/O: energy change 22.9 kcal/mol
- F.NC(CO)SC=C=CF: energy change 28.4 kcal/mol

# CC1(C#CN=C=O)CO1
- CC(C#CN=C=O)C=O: energy change -20.2 kcal/mol
- CC1=C=C=NC(=O)OC1: energy change 13.4 kcal/mol
- C=C(C#CN=C=O)CO: energy change -11.1 kcal/mol
- CC(=C=C=NC=O)C=O: energy change -4.5 kcal/mol
- CC(=C=CN=C=O)C=O: energy change -29.0 kcal/mol

# CC[C@@]12SCN1[C@]2(C)C#N
- C=NC(C)(C#N)C(=S)CC: energy change -11.4 kcal/mol
- C=S.CCC1=NC1(C)C#N: energy change 25.0 kcal/mol
- C=N[C@@]1(CC)S[C@@]1(C)C#N: energy change -17.1 kcal/mol
- C=C(C#N)C1(CC)NCS1: energy change -9.8 kcal/mol

# C=C(C#N)CP.NC1=CCNN1
- C=CCP.N#CC1CNN=C1N: energy change -11.8 kcal/mol

# C=C[C@@]1(C)CC[C@@]1(N)O
- C=CC1(C)CCC1=O.N: energy change 8.4 kcal/mol
- C=CC1(C)CCC1=N.O: energy change 14.0 kcal/mol
- C=CC(C)(CC)C(N)=O: energy change -26.2 kcal/mol

# CCC(=O)[C@@H](F)[C@@](C)(S)NC
- CCC(=O)[C@@H](F)[C@@](C)([S-])[NH2+]C: energy change 9.6 kcal/mol